[4+2] cycloaddition, calculated barrier (gas phase, no zero-point energy; relative to separate molecules; closed-shell steps only; from a machine-learned potential, ±0.9 kcal/mol)

barrier in kcal/mol
C=CC(=C)C.NC(=O)C1=CC(=O)NC1=O | CC1=CC[C@@H]2C(=O)NC(=O)[C@]2(C(N)=O)C1 | 8.3
N=C=NCC(=O)O.c1c[nH]cn1 | O=C(O)C/N=C1\N[C@@H]2C=N[C@H]1N2 | 39.5
C=C1CC=C1O.CC(=O)/C=N/N | C[C@@]1(/C=N/N)OCC2=C(O)[C@H]1C2 | 32.1
C=CC(=C)C.COCN=C=N | COCN1CC=C(C)CC1=N | 36.0
C#N.CC(C)C1=CC(=O)NC1=O | CC(C)C1=C2NC(=O)C1N=CO2 | 79.1
C1=CCC=C1.O=C1C=C(Cl)C(=O)N1 | O=C1NC2=C[C@@]1(Cl)[C@H]1C=CC[C@H]1O2 | 62.0
C=P.CC#CC1=CC(=O)NC1=O | CC1=C=C2C(=O)NC(=O)C2CP1 | 12.0
O=C1C=C(CCl)C(=O)N1.c1cc[nH]c1 | O=C1NC(=O)[C@@]2(CCl)[C@@H]3C=C[C@@H](N3)[C@@H]12 | 17.9
C=CC1=CC(=O)NC1=O.Nc1ccccc1 | C=C[C@@]12C(=O)NC(=O)[C@@H]1[C@]1(N)C=C[C@H]2C=C1 | 25.6
O=C1C=C([SiH3])C(=O)N1.Oc1ccccc1 | O=C1NC(=O)[C@@]2([SiH3])[C@@H]3C=C[C@@H](C=C3O)[C@@H]12 | 26.5
C1=CCC=C1.CSC1=CC(=O)NC1=O | CS[C@@]12C(=O)NC(=O)[C@@H]1[C@@H]1C=C[C@H]2C1 | 12.6
CSC1=CC(=O)NC1=O.c1ccoc1 | CSC1=C2NC(=O)[C@@H]1[C@@H]1OC=C[C@@H]1O2 | 68.2
C1=CCC=C1.O=C1C=C(CCl)C(=O)N1 | O=C1NC2=C(CCl)[C@@H]1[C@@H]1C=CC[C@@H]1O2 | 64.6
C=CC=C.O=C1C=C(C2CO2)C(=O)N1 | O=C1NC(=O)[C@@]2([C@@H]3CO3)CC=CC[C@@H]12 | 12.7
C#CC1=CC(=O)NC1=O.c1ccoc1 | C#C[C@@]12C(=O)NC(=O)[C@@H]1[C@H]1C=C[C@@H]2O1 | 14.5
C=CC=C.N=C=NCB(O)O | N=C1CC=CCN1CB(O)O | 36.1
COC(=O)C1=CC(=O)NC1=O.c1ccncc1 | COC1=C2C(=O)NC(=O)[C@@H]2[C@@H]2C=CN=C[C@@H]2O1 | 41.9
C=P.O=C1C=C(c2ccncc2)C(=O)N1 | O=C1NC2=CC1(c1ccncc1)CPO2 | 40.5
C=CC=C.CC(=O)CN=C=N | CC(=O)CN1CC=CCC1=N | 39.5
C=CC(=C)C.N#CC1=CC(=O)NC1=O | CC1=CC[C@@H]2C(=O)NC(=O)[C@]2(C#N)C1 | 9.5
C=CCN=C=N.c1ccncc1 | N=C=NC[C@@H]1C[C@H]2C=C[C@@H]1N=C2 | 28.3
C=CO.NCC1=CC(=O)NC1=O | NCC1=C2NC(=O)[C@@H]1[C@H](O)CO2 | 69.8
C#N.O=C1C=C(C(F)(F)F)C(=O)N1 | O=C1NC2=CC1(C(F)(F)F)N=CO2 | 73.6
C=C/C(C)=C/Cl.CC1=C=C(N)S1 | CC1=CC[C@@]2(N)SC(C)=C2[C@H]1Cl | 19.2
C#N.O=C1C=C(CO)C(=O)N1 | O=C1NC2=CC1(CO)N=CO2 | 74.4